Computed reactant, transition state and product (electronic energies, gas phase; machine-learned potential, ±0.4 kcal/mol)

B1OCOCS1 → [BH2-]1OC=[O+]CS1 (hydrogen shift)

Start (Å)
B 0.544 -0.650 -1.426
O -0.193 -1.354 -0.537
C -0.649 -0.759 0.663
O 0.274 0.120 1.223
C 0.381 1.318 0.501
S 1.037 1.064 -1.189
H 0.894 -1.191 -2.422
H -1.590 -0.242 0.453
H -0.796 -1.558 1.379
H 1.083 1.949 1.034
H -0.590 1.815 0.432

Saddle point (Å), 48.6 kcal/mol above the start
B -0.038 -0.531 -1.207
O 0.632 -1.215 0.041
C -0.393 -0.783 0.686
O -0.430 0.415 1.197
C 0.575 1.303 0.611
S 0.441 1.296 -1.189
H 0.106 -1.171 -2.194
H -1.244 -0.579 -0.857
H -1.161 -1.446 1.068
H 1.546 0.942 0.933
H 0.361 2.282 1.021

Product (Å), 27.3 kcal/mol from the start
B -0.028 -0.514 -1.373
O -0.670 -1.215 -0.080
C -0.661 -0.727 1.055
O -0.100 0.359 1.464
C 0.603 1.240 0.494
S -0.245 1.344 -1.058
H 1.127 -0.839 -1.350
H -0.681 -0.889 -2.295
H -1.179 -1.256 1.850
H 1.598 0.817 0.391
H 0.630 2.192 1.012

Bond lengths, start to saddle to product (Å; atoms in order): C3–H8 1.09, 1.77, 3.35; B1–H8 2.87, 1.26, 1.19


CC1(O)C=CCCO1 → CC(=O)/C=C\CCO

Start (Å)
C -0.145 -2.062 0.786
C -0.119 -0.549 0.702
O -0.357 0.026 1.974
C -1.200 -0.026 -0.203
C -0.943 0.805 -1.211
C 0.437 1.341 -1.445
C 1.266 1.139 -0.194
O 1.169 -0.214 0.240
H 0.654 -2.399 1.447
H 0.009 -2.499 -0.196
H -1.102 -2.389 1.185
H 0.269 -0.374 2.585
H -2.202 -0.380 -0.002
H -1.743 1.118 -1.871
H 0.389 2.405 -1.688
H 0.902 0.839 -2.296
H 0.919 1.803 0.601
H 2.323 1.321 -0.371

Saddle point (Å), 45.7 kcal/mol above the start
C -0.183 -2.130 0.514
C -0.391 -0.679 0.869
O -0.404 -0.366 2.149
C -1.322 0.048 -0.046
C -0.947 0.834 -1.056
C 0.491 1.172 -1.316
C 1.240 1.249 -0.003
O 1.161 -0.019 0.658
H 0.608 -2.540 1.136
H 0.054 -2.258 -0.540
H -1.111 -2.657 0.735
H 0.783 0.048 1.757
H -2.370 -0.129 0.165
H -1.704 1.288 -1.681
H 0.566 2.134 -1.824
H 0.964 0.430 -1.965
H 0.793 2.015 0.633
H 2.296 1.469 -0.147

Product (Å), 8.4 kcal/mol from the start
C -0.029 -2.078 0.492
C -1.052 -1.223 1.190
O -1.606 -1.628 2.197
C -1.441 0.123 0.690
C -0.950 0.868 -0.314
C 0.208 0.626 -1.228
C 1.435 1.399 -0.746
O 1.895 0.944 0.512
H 0.035 -3.027 1.016
H 0.945 -1.589 0.492
H -0.320 -2.251 -0.544
H 1.201 1.106 1.157
H -2.262 0.532 1.267
H -1.427 1.834 -0.453
H -0.049 0.981 -2.228
H 0.468 -0.425 -1.306
H 1.214 2.471 -0.717
H 2.260 1.246 -1.438

Changing bonds at start, saddle and product (Å; atoms numbered as listed): C2–O8 1.41, 1.70, 3.72; O3–H12 0.96, 1.32, 4.05; O8–H12 2.52, 1.16, 0.96


[N-]=[N+]=NC(=O)/C=C/CC=O → O=CC/C=C/c1nnno1 (ring closure (ring of 5))

Start (Å)
C -0.268 -0.060 -0.896
C 0.126 0.599 0.196
C -0.627 1.751 0.784
C 0.449 -1.211 -1.469
O 0.083 -1.794 -2.462
N 1.618 -1.567 -0.736
N 2.204 -2.541 -1.255
N 2.793 -3.409 -1.652
C -1.305 1.340 2.075
O -1.128 1.889 3.131
H -1.154 0.224 -1.447
H 1.023 0.278 0.712
H -1.404 2.079 0.090
H 0.035 2.588 1.005
H -1.989 0.477 1.990

Saddle point (Å), 19.0 kcal/mol above the start
C -0.087 -0.153 -0.822
C 0.146 0.624 0.240
C -0.757 1.739 0.659
C 0.800 -1.260 -1.196
O 0.554 -1.963 -2.203
N 1.899 -1.513 -0.430
N 2.448 -2.555 -1.054
N 2.050 -3.085 -2.017
C -1.482 1.364 1.936
O -1.342 1.942 2.983
H -0.937 0.003 -1.470
H 1.017 0.425 0.853
H -1.504 1.925 -0.115
H -0.193 2.652 0.849
H -2.158 0.494 1.852

Product (Å), 13.7 kcal/mol from the start
C -0.017 -0.176 -0.783
C 0.141 0.645 0.260
C -0.812 1.741 0.612
C 0.930 -1.243 -1.054
O 0.737 -2.017 -2.113
N 1.994 -1.568 -0.377
N 2.512 -2.635 -1.069
N 1.830 -2.931 -2.071
C -1.549 1.380 1.887
O -1.395 1.956 2.933
H -0.844 -0.077 -1.472
H 0.994 0.496 0.913
H -1.545 1.872 -0.188
H -0.283 2.676 0.783
H -2.239 0.522 1.805

Bond lengths, start to saddle to product (Å; atoms in order): O5–N8 3.26, 1.88, 1.43